Addition, calculated (gas phase, no zero-point energy; relative to separate molecules; machine-learned potential, ±3 kJ/mol)

(barrier, reaction energy; kJ/mol)
CC(=C=O)CC#N.[SiH4] | CC([C]O[SiH3])CC#N | 170 | 31
C#N.O=C=CCc1ccncc1 | N#CC1C=NCC=C1CC=C=O | 213 | 23
CC(F)=C=S.CNC1=CCN1 | CN[C@]1([C@@](C)(F)C=S)C=CN1 | 176 | -122
C/C=C(\F)OC.N=C=C1ONS1 | CC[C@](F)(OC)[C@]1(C#N)ONS1 | 89 | -243
CC(=C=O)C(F)F.F | C/C(=C(\O)F)C(F)F | 165 | -41
C=P.CC(N)=C=O | CPC(=O)C(C)=N | 43 | -183